Isomers, calculated energies in kJ/mol (gas phase, no zero-point energy; best shapes found; from a machine-learned potential)

C=CC(=C)Br < C=C1CC1Br < Br[C@@]12C[C@@H]1C2 < BrCC1=CC1
0, 90 ± 1, 123 ± 1, 141 ± 1

C[C@@H](Cl)[C@@]1(C)SP1[C@H](C)O < C[C@H](O)P1S[C@@]1(C)[C@H](C)Cl < C/C(Cl)=C(\C)P(S)C(C)O < C[C@H]1O[C@](C)([C@@H](C)Cl)P1S
0, 2 ± 3, 31 ± 3, 40 ± 3